Calculated start, saddle point and product (electronic energies, gas phase; from a machine-learned potential, ±2 kJ/mol)

CC(Br)/C(F)=C/O → Br.C/C=C(\F)C=O (loss of hydrogen bromide)

Start (Å)
C -0.1 -1.5 -1.2
C 0.7 -0.6 -0.1
Br 2.4 -0.1 -0.9
C -0.0 0.6 0.2
F -0.5 1.4 -0.8
C -0.3 1.0 1.5
O -1.0 2.2 1.8
H 0.5 -2.3 -1.4
H -1.0 -1.8 -0.7
H -0.3 -0.9 -2.1
H 0.9 -1.2 0.8
H -0.0 0.5 2.3
H -1.2 2.6 1.0

Saddle point (Å), 169 kJ/mol above the start
C -0.2 -1.5 -1.2
C -0.1 -0.9 0.1
Br 2.1 1.0 -0.8
C -0.6 0.4 0.4
F -1.1 1.1 -0.6
C -0.2 1.1 1.5
O 0.1 2.3 1.5
H 0.8 -2.0 -1.4
H -0.9 -2.3 -1.1
H -0.5 -0.9 -2.0
H 0.3 -1.4 1.0
H -0.0 0.5 2.5
H 0.3 2.5 0.6

Product (Å), 24 kJ/mol from the start
C -0.9 -2.0 -0.9
C -0.5 -1.1 0.3
Br 1.8 4.0 -1.3
C 0.0 0.1 0.2
F 0.2 0.7 -0.9
C 0.4 0.9 1.4
O 0.9 2.0 1.4
H -0.3 -2.9 -0.9
H -1.9 -2.3 -0.7
H -0.8 -1.4 -1.8
H -0.6 -1.5 1.3
H 0.2 0.4 2.4
H 1.4 3.1 -0.2

Changing bonds at start, saddle and product (Å; atoms numbered as listed): C2-Br3 1.98, 2.99, 5.80; O7-H13 0.96, 0.99, 2.00; Br3-H13 4.93, 2.70, 1.43